Calculated start, saddle point and product (gas phase, no zero-point energy; ±0.6 kcal/mol)

CC1CC=NC(=N)S1 → CC(S)/C=C\N=C=N

16
reactant, positions in Å
C -2.097 -0.982 0.036
C -0.648 -0.581 0.247
C 0.125 -0.508 -1.053
C 1.524 0.002 -0.866
N 1.956 0.811 0.021
C 1.087 1.428 0.952
N 1.505 2.360 1.709
S -0.630 1.036 1.064
H -2.625 -1.059 0.985
H -2.609 -0.248 -0.585
H -2.146 -1.951 -0.463
H -0.163 -1.297 0.913
H -0.403 0.143 -1.758
H 0.179 -1.498 -1.511
H 2.271 -0.363 -1.565
H 2.488 2.525 1.491

16
transition state, 56.2 kcal/mol above the reactant
C -2.008 -0.970 0.336
C -0.561 -0.531 0.335
C 0.100 -0.639 -1.011
C 1.385 -0.113 -1.204
N 2.024 0.752 -0.437
C 1.367 1.369 0.574
N 1.800 2.098 1.525
S -0.476 1.298 0.530
H -2.478 -0.792 1.301
H -2.569 -0.443 -0.435
H -2.056 -2.037 0.117
H 0.005 -0.979 1.155
H -0.427 0.896 -0.978
H -0.248 -1.404 -1.693
H 1.901 -0.380 -2.121
H 2.815 2.154 1.443

16
product, 19.0 kcal/mol relative to the reactant
C -1.725 -1.106 0.419
C -0.622 -0.094 0.150
C 0.087 -0.371 -1.135
C 1.342 -0.022 -1.442
N 2.226 0.693 -0.631
C 2.221 0.985 0.549
N 2.265 1.457 1.679
S -1.255 1.624 0.197
H -2.225 -0.885 1.359
H -2.468 -1.079 -0.377
H -1.312 -2.115 0.464
H 0.086 -0.103 0.979
H -2.068 1.488 -0.859
H -0.479 -0.886 -1.903
H 1.753 -0.257 -2.411
H 2.752 0.948 2.402

Changing bonds at start, saddle and product (Å; atoms numbered as listed): C3–H13 1.09, 1.62, 2.86; C6–S8 1.77, 1.84, 3.55; S8–H13 2.97, 1.56, 1.34